Easiest reactions found, calculated (gas phase, no zero-point energy; products apart)

{"reactant": "C=CC(F)(Cl)COC", "reactions_ev": [{"product": "COC/C(F)=C/CCl", "barrier": 2.2, "reaction_energy": -0.01, "error": 0.02, "type": "[1,3] shift of a group"}, {"product": "C=C/C(F)=C\\OC.Cl", "barrier": 2.24, "reaction_energy": 0.67, "error": 0.02, "type": "loss of hydrogen chloride"}, {"product": "C=C/C(Cl)=C\\OC.F", "barrier": 2.95, "reaction_energy": 0.37, "error": 0.02, "type": "loss of hydrogen fluoride"}, {"product": "C=C[C@@H](F)[C@@H](Cl)OC", "barrier": 3.02, "reaction_energy": -0.11, "error": 0.02}, {"product": "C=C=C(Cl)COC.F", "barrier": 3.2, "reaction_energy": 1.15, "error": 0.02, "type": "loss of hydrogen fluoride"}, {"product": "C.C=CC(F)(Cl)C=O", "barrier": 3.83, "reaction_energy": 0.12, "error": 0.09, "type": "loss of methane"}]}